Computed reactions, easiest found (electronic energies, gas phase; relative to the pair in contact; products in contact; machine-learned potential, ±3 kJ/mol)

C#CCN=C=S.C=[O+]C
* C=[O+]CC(=C)CN=C=S, reaction energy -135 kJ/mol, barrier 51 kJ/mol

---

O=N[O-].OB(O)CN=C=S
* O=NO/C([S-])=N\CB(O)O, reaction energy +2 kJ/mol, barrier 37 kJ/mol
* O=NOC[B-](O)(O)N=C=S, reaction energy -73 kJ/mol, barrier 75 kJ/mol

---

O=N[O-].S=C=NCS
* O=NO.S=C=NC[S-], reaction energy -6 kJ/mol, barrier 8 kJ/mol
* O=NO/C([S-])=N\CS, reaction energy +45 kJ/mol, barrier 62 kJ/mol
* N#C[S-].O=NOCS, reaction energy -29 kJ/mol, barrier 129 kJ/mol

---

O=N[O-].S=C=NCBr
* O=NO/C([S-])=N\CBr, reaction energy 0 kJ/mol, barrier 26 kJ/mol
* O=NOCN=C=S.[Br-], reaction energy -60 kJ/mol, barrier 42 kJ/mol

---

CC(C)(C)CN=C=S.C[C+](C)C
* C=C(C)C.CC(C)(C)CNC#[S+], reaction energy -15 kJ/mol, barrier 25 kJ/mol

---

C[C+](C)C.FC(F)CN=C=S
* CC(C)(C)N(C#[S+])CC(F)F, reaction energy -75 kJ/mol, barrier 7 kJ/mol
* C=C(C)C.FC(F)CNC#[S+], reaction energy +2 kJ/mol, barrier 29 kJ/mol
* CC(C)CN(C#[S+])CC(F)F, reaction energy -57 kJ/mol, barrier 78 kJ/mol